Lowest calculated barriers found (gas phase, electronic energies; relative to separate molecules; products apart, ions in contact; closed-shell steps only)

C=C(F)C1(F)CC1

| product | reaction energy (eV) | barrier (eV) | kind |
|---|---|---|---|
| C=C(F)/C(F)=C\C | -0.37 ± 0.02 | 2.78 ± 0.09 |  |
| C=C/C(F)=C(\C)F | -0.39 ± 0.02 | 2.88 ± 0.09 |  |
| C=CC(F)C(=C)F | -0.19 ± 0.02 | 2.92 ± 0.02 |  |
| C#CC1(F)CC1.F | +1.27 ± 0.02 | 3.38 ± 0.02 | loss of hydrogen fluoride |
| C=C(F)C1=CC1.F | +1.48 ± 0.02 | 3.57 ± 0.02 | loss of hydrogen fluoride |
| C=C=C(F)CCF | +0.40 ± 0.02 | 3.75 ± 0.02 |  |

---

C#[N+][O-].O=C(O)CCN=C=S

| product | reaction energy (eV) | barrier (eV) | kind |
|---|---|---|---|
| O=C(O)CC/N=c1\oncs1 | -1.50 ± 0.03 | 0.58 ± 0.03 | [3+2] cycloaddition |
| C#N.O=C(O)CCN([O-])C#[S+] | +0.92 ± 0.03 | 2.56 ± 0.03 | substitution at oxygen |
| C#N.O=C(CCN=C=S)OO | +0.51 ± 0.03 | 2.98 ± 0.03 |  |
| N#CS.[C-]#[N+]OCCC(=O)O | +1.11 ± 0.03 | 3.01 ± 0.03 |  |

---

C/C=C/[C@@H](OC)[C@H](C)OC

| product | reaction energy (eV) | barrier (eV) | kind |
|---|---|---|---|
| C=O.CC/C=C/C(C)OC | +0.45 ± 0.02 | 2.11 ± 0.02 | loss of formaldehyde |

---

CC(C)CN=C=S.O=[O+][O-]

| product | reaction energy (eV) | barrier (eV) | kind |
|---|---|---|---|
| CC(C)/C=N\C#[S+].[O-]OO | +0.40 ± 0.09 | 0.89 ± 0.10 | hydrogen transfer between molecules |
| CC(C)/C=N/C#[S+].[O-]OO | +0.45 ± 0.10 | 0.91 ± 0.10 | hydrogen transfer between molecules |

---

N[C@@H]1CC=C=C([C@@H](N)O)C1

| product | reaction energy (eV) | barrier (eV) | kind |
|---|---|---|---|
| N.NC1CC=C=C(C=O)C1 | +0.29 ± 0.03 | 1.69 ± 0.03 | loss of ammonia |
| N=CC1=C=CCC(N)C1.O | +0.39 ± 0.03 | 1.91 ± 0.03 | loss of water |
| C#CC(=C)C(N)O.C=CN | +0.68 ± 0.03 | 1.98 ± 0.03 | retro-[4+2] cycloaddition |

---

S=C=NCc1ccncc1

| product | reaction energy (eV) | barrier (eV) | kind |
|---|---|---|---|
| C=C1C=CN=CC1SC#N | +1.38 ± 0.03 | 1.78 ± 0.03 | [3,3] sigmatropic shift |
| S=C=N[C@H]1[C@@H]2C=CN=C[C@@H]21 | +1.51 ± 0.03 | 3.27 ± 0.09 |  |
| C1=N[C@@H]2C=C3CN=C(S2)[C@@H]13 | +3.33 ± 0.03 | 3.37 ± 0.03 |  |
| S=C1N=C[C@@H]2C=CN=C[C@@H]12 | +1.69 ± 0.03 | 3.47 ± 0.03 |  |
| S=C1N=C[C@@H]2C=CN=C[C@H]12 | +1.23 ± 0.03 | 3.56 ± 0.03 |  |
| [S+]#CNC=C1C=C[N-]C=C1 | +2.36 ± 0.09 | 3.62 ± 0.03 | [1,2] hydrogen shift |
| S=C=N/C=C1/C=CN=CC1 | +0.98 ± 0.03 | 4.39 ± 0.03 | hydrogen shift |

---

CN=C=S.P

| product | reaction energy (eV) | barrier (eV) | kind |
|---|---|---|---|
| CN(P)C=S | -0.67 ± 0.02 | 2.46 ± 0.09 | addition |
| C/N=C(\P)S | -0.12 ± 0.02 | 2.53 ± 0.02 | addition |
| C/N=C/SP | -0.53 ± 0.02 | 2.60 ± 0.02 | addition |

---

OB(O)CN=C=S.S

| product | reaction energy (eV) | barrier (eV) | kind |
|---|---|---|---|
| OB(O)CN=C(S)S | -0.06 ± 0.02 | 1.72 ± 0.02 | addition |
| OB(O)CNC(=S)S | -0.47 ± 0.02 | 1.83 ± 0.02 | addition |